Calculated relative energies of isomers, kJ/mol (gas phase, no zero-point energy; best shapes found; ±3 kJ/mol)

Oc1nscc1Cl  0
O=c1[nH]scc1Cl  21
[O-]C1=N[S+]=CC1Cl  141
O=C1NC1(Cl)C=S  195
O=C1NS[C]C1Cl  220
O=C=C(Cl)C1NS1  225

O=C(O)N1CC=COCC1  0
C=C1CN(CCO)C(=O)O1  1
C#CCN(CCO)C(=O)O  104
C=C=CO/C(O)=N/CCO  205

O=C(O)NCc1ccccc1  0
OC(O)=NCc1ccccc1  88
O=C1NC[C@H]2C=CC=C[C@@H]2O1  132
OC1=NCC2(C=CC=CC2)O1  179
OC1=NC[C@H]2C=CC=C[C@@H]2O1  184

C=C([SiH3])C(N)SC  0
C=CC(N)SC[SiH3]  10
CS[C@H]1N[C@@]1(C)[SiH3]  49

O=C(O)N(CCl)C(F)F  0
O/C(=N\CCl)OC(F)F  85
O/C(=N\C(F)F)OCCl  99
OC1(O)N(CCl)C1(F)F  214

COC(=O)SCC(C)=O  0
COC(=S)OCC(C)=O  69
C=C(O)COC(=S)OC  117
COC(=S)O/C=C(\C)O  120
C=C1COC(S)(OC)O1  145